Easiest calculated reactions found for C=C=CSC, by partner (gas phase, no zero-point energy; relative to separate molecules; machine-learned potential)

| partner | products | barrier (kJ/mol) | reaction energy (kJ/mol) |
|---|---|---|---|
| hydroxyborane | C=CC(BO)SC | 66 ± 2 | -185 ± 2 |
| hydrogen bromide | [CH2-]/C=C/[S+](C)Br | 69 ± 2 | -44 ± 2 |
| furan | CS/C=C1\C[C@@H]2C=C[C@H]1O2 | 96 ± 3 | -99 ± 3 |
| formic acid | C=CC(OC=O)SC | 117 ± 2 | -99 ± 2 |
| pyridine | CS/C=C1\C[C@@H]2C=C[C@H]1C=N2 | 120 ± 3 | -76 ± 3 |
| phenol | C=C1[C@H]2C=C[C@](O)(C=C2)[C@@H]1SC | 135 ± 4 | -36 ± 4 |